Isomers, calculated energies in kJ/mol (electronic energies, gas phase; best shapes found)

C/C=N/B(Br)CC < C=CNBC(C)Br < C/C=N/BC(C)Br
0, 95 ± 2, 118 ± 2

C=C1O[C@@H](Br)[C@H](N)C1=C=CO < CC(=C=C=CO)OC(Br)C=N < C[C@@H]1C#C[C@@H](O)C(=N)[C@@H](Br)O1
0, 94 ± 3, 99 ± 3

CC#CCCl < C=C=C(C)Cl < ClCC1=CC1
0, 1 ± 1, 89 ± 1

O=C1C[C@@H]2COS[C@@]1(Cl)S2 < O=C1CC[C@@H]2OS[C@@]1(Cl)S2 < OC1=C[C@@H]2COS[C@@]1(Cl)S2 < O=C1CC=COSC1(S)Cl < C=C(O)C1(Cl)SC=COS1
0, 6 ± 3, 58 ± 3, 67 ± 3, 105 ± 3

C=CCCC#Cc1cccs1 < C=C=C(CC=C)c1cccs1 < C=CC1C/C1=C\c1cccs1 < CC1CC=C=C1c1cccs1 < C=CCC=C=C=C1CC=CS1 < C=CCC=C=C=C=C/C=C\S
0, 3 ± 3, 12 ± 3, 100 ± 9, 117 ± 3, 223 ± 3

CN[C@@H]1CCC[C@@](S)(CF)C1 < CCCC(S)(CF)C/C=N/C < CCCC(CC(=S)CF)NC
0, 64 ± 3, 87 ± 3

CS(=O)CC#COc1ccccc1 < [CH2-][S+]1C/C(=C/Oc2ccccc2)O1 < [CH2-][S+](O)CC#COc1ccccc1
0, 18 ± 4, 120 ± 4

C=C=C(F)C=O < O=CC#CCF < OC=C=C=CF
0, 13 ± 2, 73 ± 2

CC(C)=C(C)C#N < CC1=C(C)C(=N)C1 < C=C(C)C(C)=C=N < C=C(C)C1(C)C=N1 < CC(C)=C1CC1=N < CC1=[C-][NH2+]C=C1C
0, 93 ± 2, 111 ± 2, 188 ± 2, 202 ± 2, 265 ± 2

CC1(C)CC(=S)S/C1=C\N < CC1(C)CC(=S)SC1C=N < CC1(C)C=C(S)S/C1=C\N < C=C(C)CC(=S)S/C=C\N < CC(C)(CC=S)C(=S)C=N < CC1(C)C[C@@]2(S)S[C@@]12C=N < CC1(C)CC(=S)SC1[C]N < CC1(C)C=C([S-])[S+]=C1CN
0, 9 ± 3, 42 ± 3, 93 ± 3, 126 ± 3, 128 ± 3, 140 ± 3, 168 ± 3